Ring closure (ring of 5), calculated (gas phase, electronic energies; from a machine-learned potential)

reaction energy in kcal/mol
CCC#CN(C)/C=C\N → CCC1=[C-][N+](C)=CC1N: 13.8 ± 0.6
CC1=NC2=C[C@H]2[C@@H](F)C1=O → CC1=C2O[C@@H]3C(=N1)[C@@H]3[C@H]2F: 41.6 ± 2.1
C=C1OC/C1=C(\C)N=S → CC1=[N+]([S-])CC2=C1CO2: 1.4 ± 2.1
CC=C=CC(O)=C=N → C/C=C1/C=C(O)[C]N1: -18.6 ± 0.6